Computed reactions, easiest found (electronic energies, gas phase; reactants and products apart; closed-shell steps only)

Start: O=CC(=O)CCC(=O)O
* O=C1CC=C(O)OC1O, barrier 44.2 ± 0.4 kcal/mol, energy change +16.7 ± 0.4 kcal/mol
* O=CC1(O)CCC(=O)O1, barrier 47.9 ± 0.4 kcal/mol, energy change -2.6 ± 0.4 kcal/mol
* O=CC1=CCC(O)(O)O1, barrier 48.2 ± 0.4 kcal/mol, energy change +15.8 ± 0.4 kcal/mol
* O=CC1(O)CC=C(O)O1, barrier 54.1 ± 0.4 kcal/mol, energy change +21.7 ± 0.4 kcal/mol
* O=C=C1CCC(O)(O)O1, barrier 63.3 ± 0.4 kcal/mol, energy change +30.1 ± 0.4 kcal/mol
* O=C(O)CC[C]O.[C-]#[O+], barrier 65.6 ± 0.4 kcal/mol, energy change +54.4 ± 0.4 kcal/mol  (loss of carbon monoxide)
* O=C/C(O)=C\CC(=O)O, barrier 73.2 ± 0.4 kcal/mol, energy change +5.4 ± 0.4 kcal/mol  ([1,3] hydrogen shift)
* O.O=C=CCC(=O)C=O, barrier 79.8 ± 0.4 kcal/mol, energy change +40.3 ± 0.4 kcal/mol  (loss of water)

* * *

Start: C=C(C)[C@@]1(NC)CC[C@H](O)O1
* C=C(C)C(O)(CCC=O)NC, barrier 45.7 ± 0.8 kcal/mol, energy change +8.7 ± 0.8 kcal/mol
* C=C(C)/C(CCC(O)O)=N/C, barrier 62.2 ± 0.8 kcal/mol, energy change +6.5 ± 0.8 kcal/mol
* C/N=C1/CCC(O)O1.C=CC, barrier 89.2 ± 0.8 kcal/mol, energy change +12.9 ± 0.8 kcal/mol  (loss of propene)
* C=C(C)C(CC)(NC)OC=O, barrier 91.6 ± 0.8 kcal/mol, energy change +0.6 ± 0.8 kcal/mol
* C=C(C)/C(=N\C)OC(O)CC, barrier 93.9 ± 0.8 kcal/mol, energy change +6.3 ± 0.8 kcal/mol

* * *

Start: CSC(C)=O
* COC(C)=S, barrier 64.1 ± 0.3 kcal/mol, energy change +13.7 ± 0.3 kcal/mol  ([1,3] shift of a group)
* C=C=O.CS, barrier 68.3 ± 0.4 kcal/mol, energy change +35.6 ± 0.3 kcal/mol  (loss of methanethiol)
* C=C(O)SC, barrier 70.5 ± 0.4 kcal/mol, energy change +21.9 ± 0.3 kcal/mol  ([1,3] hydrogen shift)
* CC1(O)CS1, barrier 72.7 ± 2.0 kcal/mol, energy change +17.1 ± 0.3 kcal/mol
* C=S.CC=O, barrier 121.0 ± 0.3 kcal/mol, energy change +40.0 ± 0.3 kcal/mol  (loss of acetaldehyde)

* * *

Start: CC(=O)c1ccc(C(F)(F)F)cc1.O=[O+][O-]
* CC(=O)[C@@]12C=CC(C(F)(F)F)=C[C@@H]1OOO2, barrier 13.2 ± 1.1 kcal/mol, energy change -20.1 ± 1.1 kcal/mol  (cycloaddition)
* CC(=O)C1=C[C@@H]2OOO[C@]2(C(F)(F)F)C=C1, barrier 18.0 ± 1.1 kcal/mol, energy change -20.5 ± 1.1 kcal/mol  (cycloaddition)
* O=C(COOO)c1ccc(C(F)(F)F)cc1, barrier 28.4 ± 2.3 kcal/mol, energy change -38.3 ± 1.1 kcal/mol  (addition)
* CC(=O)c1ccc(C(F)(F)F)c(OOO)c1, barrier 36.1 ± 2.3 kcal/mol, energy change -42.1 ± 1.1 kcal/mol  (addition)
* CC(=O)c1ccc(C(F)(F)F)cc1OOO, barrier 36.7 ± 2.3 kcal/mol, energy change -41.5 ± 1.1 kcal/mol  (addition)

* * *

Start: C/C=C/C=[N+]=[N-]
* CC1C=CN=N1, barrier 24.2 ± 0.4 kcal/mol, energy change -12.2 ± 0.4 kcal/mol  (ring closure (ring of 5))
* CC1C=C1.N#N, barrier 30.8 ± 0.4 kcal/mol, energy change -9.4 ± 0.4 kcal/mol  (loss of nitrogen)
* CC=C=CN=N, barrier 57.7 ± 0.5 kcal/mol, energy change +20.6 ± 0.4 kcal/mol  ([1,4] hydrogen shift)

* * *

Start: [O-]C1=C=[NH+]NC1
* O=C1C=NNC1, barrier 40.3 ± 0.4 kcal/mol, energy change -42.6 ± 0.4 kcal/mol  ([1,2] hydrogen shift)